Easiest reactions found, calculated (gas phase, no zero-point energy; products apart; closed-shell steps only)

{"reactant": "CC#CNC(=O)NB(O)O", "reactions_kj_mol": [{"product": "CC#C/N=C(\\[O-])[NH2+]B(O)O", "reaction_energy": 145, "barrier": 233, "error": 3, "type": "[1,3] hydrogen shift"}, {"product": "CC#CN.O=C=NB(O)O", "reaction_energy": 93, "barrier": 243, "error": 3}, {"product": "CC=C=NC(=O)NB(O)O", "reaction_energy": -28, "barrier": 298, "error": 3}]}


{"reactant": "CSNC(=O)NCC#N", "reactions_kj_mol": [{"product": "CS/N=C(/O)NCC#N", "reaction_energy": 68, "barrier": 189, "error": 3, "type": "[1,3] hydrogen shift"}, {"product": "C=S.N#CCNC(=N)O", "reaction_energy": 142, "barrier": 217, "error": 3}, {"product": "CS[NH2+]/C([O-])=N/CC#N", "reaction_energy": 153, "barrier": 220, "error": 3, "type": "[1,3] hydrogen shift"}, {"product": "CSN=C=O.N#CCN", "reaction_energy": 116, "barrier": 221, "error": 3}, {"product": "C=NC(=O)NSC.[C-]#[NH+]", "reaction_energy": 199, "barrier": 287, "error": 3}, {"product": "C=S.N#CCNC(N)=O", "reaction_energy": 75, "barrier": 308, "error": 3}]}


{"reactant": "CCNC(N)=O", "reactions_kj_mol": [{"product": "CC/N=C(\\N)O", "reaction_energy": 64, "barrier": 196, "error": 2, "type": "[1,3] hydrogen shift"}, {"product": "CCNC(=N)O", "reaction_energy": 63, "barrier": 197, "error": 2, "type": "[1,3] hydrogen shift"}, {"product": "CC[NH2+]C(=N)[O-]", "reaction_energy": 124, "barrier": 206, "error": 2, "type": "[1,3] hydrogen shift"}, {"product": "CCN=C=O.N", "reaction_energy": 89, "barrier": 212, "error": 2, "type": "loss of ammonia"}, {"product": "C=C.N=C(N)O", "reaction_energy": 151, "barrier": 265, "error": 2, "type": "loss of ethylene"}, {"product": "CCOC(=N)N", "reaction_energy": 79, "barrier": 316, "error": 2, "type": "[1,3] shift of a group"}]}


{"reactant": "CC(=O)NNC(=O)NP(C)C", "reactions_kj_mol": [{"product": "C/C(O)=[NH+]/N=C(\\[O-])NP(C)C", "reaction_energy": 64, "barrier": 92, "error": 3, "type": "[1,4] hydrogen shift"}, {"product": "CC(=O)NN/C(O)=N\\P(C)C", "reaction_energy": 58, "barrier": 183, "error": 3, "type": "[1,3] hydrogen shift"}, {"product": "CC(=O)N/N=C(\\[O-])[NH2+]P(C)C", "reaction_energy": 142, "barrier": 220, "error": 3, "type": "[1,3] hydrogen shift"}, {"product": "C=C1NNC(O)(NP(C)C)O1", "reaction_energy": 162, "barrier": 243, "error": 3}, {"product": "C.C/P=N\\C(=O)NNC(C)=O", "reaction_energy": 134, "barrier": 351, "error": 3, "type": "loss of methane"}]}


{"reactant": "C#CCNC(=O)Nc1ccc(C#N)cc1", "reactions_kj_mol": [{"product": "C#CC[NH2+]/C([O-])=N/c1ccc(C#N)cc1", "reaction_energy": 111, "barrier": 198, "error": 4, "type": "[1,3] hydrogen shift"}, {"product": "C#CCN=C=O.N#Cc1ccc(N)cc1", "reaction_energy": 90, "barrier": 217, "error": 4}, {"product": "C=C=COC(=N)Nc1ccc(C#N)cc1", "reaction_energy": 84, "barrier": 227, "error": 4, "type": "[3,3] sigmatropic shift"}]}


{"reactant": "NC(=O)NCC(=O)O", "reactions_kj_mol": [{"product": "NC1(O)NCC(=O)O1", "reaction_energy": 78, "barrier": 147, "error": 2}, {"product": "NC1=NCC(O)(O)O1", "reaction_energy": 96, "barrier": 202, "error": 2}, {"product": "N=C(O)NCC(=O)O", "reaction_energy": 73, "barrier": 203, "error": 2, "type": "[1,3] hydrogen shift"}, {"product": "N/C(O)=N\\CC(=O)O", "reaction_energy": 60, "barrier": 206, "error": 2, "type": "[1,3] hydrogen shift"}, {"product": "N=C([O-])[NH2+]CC(=O)O", "reaction_energy": 133, "barrier": 213, "error": 2, "type": "[1,3] hydrogen shift"}, {"product": "[NH3+]/C([O-])=N/CC(=O)O", "reaction_energy": 144, "barrier": 214, "error": 2, "type": "[1,3] hydrogen shift"}, {"product": "O=C1NCC(O)(O)N1", "reaction_energy": 43, "barrier": 214, "error": 2}, {"product": "N=C=O.NCC(=O)O", "reaction_energy": 99, "barrier": 218, "error": 2, "type": "loss of isocyanic acid"}, {"product": "N.O=C=NCC(=O)O", "reaction_energy": 97, "barrier": 221, "error": 2, "type": "loss of ammonia"}, {"product": "O.O=C1CNC(=O)N1", "reaction_energy": 25, "barrier": 233, "error": 2, "type": "loss of water"}, {"product": "NC(=O)N1CC1(O)O", "reaction_energy": 168, "barrier": 247, "error": 2}, {"product": "N=C1NCC(O)(O)O1", "reaction_energy": 107, "barrier": 254, "error": 2}, {"product": "NC(=O)NC=C(O)O", "reaction_energy": 87, "barrier": 313, "error": 2, "type": "[1,3] hydrogen shift"}, {"product": "CNC(N)=O.O=C=O", "reaction_energy": -16, "barrier": 324, "error": 2, "type": "loss of carbon dioxide"}]}


{"reactant": "C=C(C)NC(=O)NC", "reactions_kj_mol": [{"product": "C/N=C(\\[O-])[NH+]=C(C)C", "reaction_energy": 100, "barrier": 161, "error": 2, "type": "[1,5] hydrogen shift"}, {"product": "C=C(C)/N=C(/O)NC", "reaction_energy": 58, "barrier": 178, "error": 2, "type": "[1,3] hydrogen shift"}, {"product": "C=C(C)/N=C(\\[O-])[NH2+]C", "reaction_energy": 126, "barrier": 194, "error": 2, "type": "[1,3] hydrogen shift"}, {"product": "C=C(C)N/C(O)=N\\C", "reaction_energy": 72, "barrier": 197, "error": 2, "type": "[1,3] hydrogen shift"}, {"product": "C=C(C)N.CN=C=O", "reaction_energy": 91, "barrier": 206, "error": 2}, {"product": "C=C(C)[NH2+]/C([O-])=N/C", "reaction_energy": 158, "barrier": 211, "error": 2, "type": "[1,3] hydrogen shift"}, {"product": "C#CC.CNC(=N)O", "reaction_energy": 199, "barrier": 305, "error": 2}]}


{"reactant": "CC(=O)NC(=O)NCc1ccccc1", "reactions_kj_mol": [{"product": "C/C([O-])=N/C(=O)[NH2+]Cc1ccccc1", "reaction_energy": 75, "barrier": 194, "error": 4, "type": "[1,3] hydrogen shift"}, {"product": "CC(=O)N/C(O)=N\\Cc1ccccc1", "reaction_energy": 54, "barrier": 201, "error": 4, "type": "[1,3] hydrogen shift"}]}


{"reactant": "CC(=O)CNC(=O)NCC(=O)O", "reactions_kj_mol": [{"product": "CC(=O)CNC1(O)NCC(=O)O1", "reaction_energy": 86, "barrier": 163, "error": 4}, {"product": "CC(=O)C/N=C(\\[O-])[NH2+]CC(=O)O", "reaction_energy": 140, "barrier": 214, "error": 4, "type": "[1,3] hydrogen shift"}, {"product": "CC(=O)CN.O=C1CNC(=O)O1", "reaction_energy": 83, "barrier": 217, "error": 4}, {"product": "CC(=O)C[NH2+]/C([O-])=N/CC(=O)O", "reaction_energy": 134, "barrier": 220, "error": 4, "type": "[1,3] hydrogen shift"}, {"product": "CNC(=O)NCC(C)=O.O=C=O", "reaction_energy": -17, "barrier": 322, "error": 4, "type": "loss of carbon dioxide"}]}


{"reactant": "NC(=O)NC1CO1", "reactions_kj_mol": [{"product": "NC(=O)/N=C/CO", "reaction_energy": -51, "barrier": 164, "error": 2}, {"product": "N/C(O)=N\\C1CO1", "reaction_energy": 44, "barrier": 188, "error": 2, "type": "[1,3] hydrogen shift"}, {"product": "N=C(O)NC1CO1", "reaction_energy": 65, "barrier": 198, "error": 2, "type": "[1,3] hydrogen shift"}, {"product": "NC(=O)NCC=O", "reaction_energy": -90, "barrier": 200, "error": 2}, {"product": "N.O=C=NC1CO1", "reaction_energy": 94, "barrier": 208, "error": 2, "type": "loss of ammonia"}, {"product": "N=C=O.NC1CO1", "reaction_energy": 85, "barrier": 224, "error": 2, "type": "loss of isocyanic acid"}, {"product": "CC(=O)NC(N)=O", "reaction_energy": -187, "barrier": 255, "error": 9}, {"product": "N=CCOC(N)=O", "reaction_energy": -56, "barrier": 296, "error": 2}, {"product": "N=C(N)OC1CO1", "reaction_energy": 83, "barrier": 308, "error": 2, "type": "[1,3] shift of a group"}]}


{"reactant": "C=CNC(=O)NC(=C)C", "reactions_kj_mol": [{"product": "C=C(C)N=C=O.C=CN", "reaction_energy": 92, "barrier": 211, "error": 3}, {"product": "C=C(C)N.C=CN=C=O", "reaction_energy": 95, "barrier": 215, "error": 3}, {"product": "CC1=NC(=O)NCCC1", "reaction_energy": -56, "barrier": 245, "error": 3}, {"product": "C=CNC(=O)N=C(C)C", "reaction_energy": -13, "barrier": 270, "error": 3, "type": "[1,3] hydrogen shift"}, {"product": "C=C(C)NC(=O)/N=C/C", "reaction_energy": -10, "barrier": 281, "error": 3, "type": "[1,3] hydrogen shift"}]}


{"reactant": "CC(C)(C)NC(=O)NC(F)F", "reactions_kj_mol": [{"product": "CC(C)(C)[NH2+]/C([O-])=N/C(F)F", "reaction_energy": 107, "barrier": 190, "error": 3, "type": "[1,3] hydrogen shift"}, {"product": "CC(C)(C)/N=C(/O)NC(F)F", "reaction_energy": 80, "barrier": 202, "error": 3, "type": "[1,3] hydrogen shift"}, {"product": "CC(C)(C)N=C=O.NC(F)F", "reaction_energy": 78, "barrier": 221, "error": 3}, {"product": "CC(C)(C)NC(=O)/N=C/F.F", "reaction_energy": 73, "barrier": 232, "error": 3, "type": "loss of hydrogen fluoride"}]}